Calculated reactions, lowest barriers found (electronic energies, gas phase; relative to the pair in contact; products in contact; closed-shell steps only)

Reactant: N=CCC(F)(F)F.[NH4+]
Product: N.[NH2+]=CCC(F)(F)F
Barrier: 1 ± 1 kcal/mol
Reaction energy: -1 ± 1 kcal/mol

Reactant: CC(=N)c1ccc(N)cc1.[NH4+]
Product: CC(=N)c1ccc([NH3+])cc1.N
Barrier: 1 ± 1 kcal/mol
Reaction energy: -2 ± 1 kcal/mol

Reactant: N=CCCCl.[NH4+]
Product: N.[NH2+]=CCCCl
Barrier: 2 ± 1 kcal/mol
Reaction energy: 0 ± 1 kcal/mol

Reactant: N=CCCCl.[NH4+]
Product: N.[NH3+][C@@H]1C[C@H]1Cl
Barrier: 87 ± 1 kcal/mol
Reaction energy: 14 ± 1 kcal/mol

Reactant: N=CCCc1ccccc1.[N-]=[N+]=[N-]
Product: N=CCCC1=CC=C[C@@H]2N=N[N-][C@H]12
Barrier: 43 ± 1 kcal/mol
Reaction energy: 30 ± 1 kcal/mol

Reactant: CC=N.[N-]=[N+]=[N-]
Product: CC1N=N[N-]N1
Barrier: 32 ± 1 kcal/mol
Reaction energy: 19 ± 1 kcal/mol

Reactant: CC=N.[N-]=[N+]=[N-]
Product: C.[C-]#N.[N-]=[N+]=N
Barrier: 73 ± 1 kcal/mol
Reaction energy: 2 ± 1 kcal/mol

Reactant: CC(=N)F.[BH4-]
Product: F.[BH3-]C(C)=N
Barrier: 25 ± 1 kcal/mol
Reaction energy: -27 ± 1 kcal/mol

Reactant: CC(=N)F.[BH4-]
Product: CC#N.F.[BH4-]
Barrier: 28 ± 1 kcal/mol
Reaction energy: -20 ± 1 kcal/mol

Reactant: CC(=N)F.[BH4-]
Product: C=C(N)F.[BH4-]
Barrier: 37 ± 1 kcal/mol
Reaction energy: 4 ± 1 kcal/mol

Reactant: CC(=N)F.[BH4-]
Product: BN[C-](C)F.[H][H]
Barrier: 71 ± 2 kcal/mol
Reaction energy: 26 ± 1 kcal/mol

Reactant: N=CCc1cccs1.[Br-]
Product: N=CC/C(Br)=C\C=C/[S-]
Barrier: 66 ± 1 kcal/mol
Reaction energy: 42 ± 1 kcal/mol

Reactant: N=CCc1cccs1.[Br-]
Product: Br.C#N.[CH2-]c1cccs1
Barrier: 67 ± 1 kcal/mol
Reaction energy: 61 ± 1 kcal/mol

Reactant: COC(=O)C(C)=N.[Br-]
Product: CBr.CC(=N)C(=O)[O-]
Barrier: 60 ± 1 kcal/mol
Reaction energy: 7 ± 1 kcal/mol

Reactant: COC(=O)C(C)=N.[Br-]
Product: Br.CC#N.CO[C-]=O
Barrier: 68 ± 1 kcal/mol
Reaction energy: 59 ± 1 kcal/mol

Reactant: COC(=O)C(C)=N.[Br-]
Product: CC(=N)Br.CO[C-]=O
Barrier: 73 ± 1 kcal/mol
Reaction energy: 69 ± 1 kcal/mol

Reactant: N=CCc1ccc(F)cc1.[Br-]
Product: C=C[NH-].Fc1ccc(Br)cc1
Barrier: 78 ± 1 kcal/mol
Reaction energy: 68 ± 1 kcal/mol

Reactant: N#CCC=N.[Br-]
Product: N=C=CC=N.[Br-]
Barrier: 32 ± 1 kcal/mol
Reaction energy: 14 ± 1 kcal/mol

Reactant: N#CCC=N.[Br-]
Product: N=CCBr.[C-]#N
Barrier: 48 ± 1 kcal/mol
Reaction energy: 44 ± 1 kcal/mol

Reactant: N#CCC=N.[Br-]
Product: Br.C#N.[CH2-]C#N
Barrier: 53 ± 1 kcal/mol
Reaction energy: 46 ± 1 kcal/mol

Reactant: N#CCC=N.[Br-]
Product: C=CNBr.[C-]#N
Barrier: 80 ± 1 kcal/mol
Reaction energy: 60 ± 1 kcal/mol

Reactant: CSC(C)=N.[Br-]
Product: CBr.CC(=N)[S-]
Barrier: 29 ± 1 kcal/mol
Reaction energy: 22 ± 1 kcal/mol

Reactant: CSC(C)=N.[Br-]
Product: CC(=N)Br.C[S-]
Barrier: 58 ± 1 kcal/mol
Reaction energy: 42 ± 1 kcal/mol

Reactant: CC(=N)P(C)C.[Br-]
Product: CBr.C[P-]C(C)=N
Barrier: 53 ± 1 kcal/mol
Reaction energy: 48 ± 1 kcal/mol